[R]CC(=O)Cl with vinyl alcohol: calculated barriers for 9 substituents R (gas phase, no zero-point energy; relative to separate molecules; lowest routes found; ±0.6 kcal/mol)

R = propargyl: C#CCCC(=O)Cl.C=CO → C#CCCC(=O)OC=C.Cl

barrier, kcal/mol
C=CO.CCC(=O)Cl → C=COC(=O)CC.Cl: 20
C=CO.O=C(Cl)CCF → C=COC(=O)CCF.Cl: 23
C#CCCC(=O)Cl.C=CO → C#CCCC(=O)OC=C.Cl: 23
C#CCC(=O)Cl.C=CO → C#CCC(=O)OC=C.Cl: 23
C=CO.CC(=O)CCC(=O)Cl → C=COC(=O)CCC(C)=O.Cl: 25
C=CO.N#CCC(=O)Cl → C=COC(=O)CC#N.Cl: 25
C=CO.O=CCC(=O)Cl → C=COC(=O)CC=O.Cl: 26
C=CO.CS(=O)CC(=O)Cl → C=COC(=O)CS(C)=O.Cl: 26
C=CO.O=C(Cl)CCl → C=COC(=O)CCl.Cl: 28